[1,2] shift of a group, calculated reaction energy (gas phase, no zero-point energy; closed-shell steps only; from a machine-learned potential, ±0.7 kcal/mol)

reaction energy in kcal/mol
- N#CCC([O-])/C=C/C(F)(F)F → N#CCC(C=O)[CH-]C(F)(F)F: 0.6
- CC[C@@H](C)[C@@](S)(Br)[C@H](C)SC → CCC(C)[C-]([SH+]Br)C(C)SC: 20.6
- CCC(=O)SNC → CCC(=O)[NH+](C)[S-]: 18.0
- C#C[C@@H](C)[C@]1(C)CCNSC1 → C#CC(C)C1(C)CC[NH+]([S-])C1: 17.1
- C[C@@]12OC[C@@H]1S2 → C[C-]1C2CO[S+]12: 39.5
- CCC(C)=C=C(F)C(C)(C)P → CCC(C)=C=C(F)[PH2]=C(C)C: 46.0
- CCC(S)C#CN → CC/C=C(/S)[C]N: 8.4
- N#CCC([O-])c1cccs1 → [C-]#[N+]CC([O-])c1cccs1: 22.9
- O=N[C@@]12OCC[C@]1(O)CS2 → [O-][N+]1=C2OCCC1(O)CS2: 21.5
- NC=C=COCSF → [CH2-][S+](F)OC=C=CN: 27.0